Isomers, calculated energies in eV (gas phase, electronic energies; best shapes found; ±0.02 eV)

CN/N=C\SC#N < C/N=N/CSC#N < C=NNCSC#N < C=NN(C)SC#N < C=NN(C)N=C=S < CN(C#N)N1CS1 < C/N=N/CC1=NS1
0.00, 0.07, 0.16, 0.45, 0.96, 1.05, 1.49

C#CCCC(C)OC(C)=O < C[C@H]1CC=C=C[C@](C)(O)O1 < C#CCCC(C)OC(=C)O
0.00, 0.91, 1.15

CCC(=S)OC(N)=O < NC(=O)OC1(S)CC1 < N=C(O)OC1(S)CC1
0.00, 0.57, 1.48

CN1CN=NCC1Cl < C=NN(C)C/N=C/Cl < C[NH+]1C[N-]N=CC1Cl
0.00, 0.52, 1.70